Isomers, calculated energies in kJ/mol (electronic energies, gas phase; best shapes found; ±2 kJ/mol)

| isomer | energy |
|---|---|
| CSC(O)CC(=S)NN | 0 |
| CS[C@H]1C[C@@](N)(NS)O1 | 45 |
| CS[C@H]1C[C@](S)(NN)O1 | 106 |

---

| isomer | energy |
|---|---|
| C=C([SiH2]C)C(C)=O | 0 |
| C=C=C(C)O[SiH2]C | 19 |
| C=C(O)C(=C)[SiH2]C | 55 |
| C[SiH2]C1=C(C)OC1 | 96 |

---

| isomer | energy |
|---|---|
| C=C(C#N)C1=CCC1C | 0 |
| C=CCC(=C=CC)C#N | 43 |
| C[C@H]1C[C@@H]2CC(C#N)=C21 | 119 |

---

| isomer | energy |
|---|---|
| CC1CC(=O)CO[SiH2]1 | 0 |
| C[C@H]1C[C@H](C=O)O[SiH2]1 | 23 |
| C[C@H]1CC(=O)[C@@H](O)[SiH2]1 | 109 |
| CC([SiH3])/C=C(\O)C=O | 162 |
| CC([SiH3])CC(=O)C=O | 168 |
| CC([SiH3])/C=C(/O)C=O | 175 |